Computed reactant, transition state and product (electronic energies, gas phase; ±0.5 kcal/mol)

[SiH3]C[S-] → [SiH2-]CS ([1,3] hydrogen shift)

Reactant (Å):
C 0.076 -0.958 0.251
S 0.322 -1.603 -1.449
Si -0.182 0.851 -0.011
H -0.790 -1.410 0.742
H 0.944 -1.141 0.892
H -0.407 1.628 1.266
H -1.386 1.129 -0.827
H 0.990 1.499 -0.638

Transition state (Å), 32 kcal/mol above it:
C 0.054 -0.840 0.297
S -0.094 -1.283 -1.473
Si -0.337 1.019 0.070
H -0.678 -1.383 0.897
H 1.055 -1.064 0.668
H -0.646 1.685 1.418
H -0.803 0.228 -1.462
H 1.017 1.633 -0.187

Product (Å), at +21 kcal/mol:
C -0.049 -0.672 0.229
S -0.098 -1.318 -1.472
Si -0.420 1.255 0.279
H -0.794 -1.209 0.818
H 0.940 -0.920 0.618
H -0.279 1.396 1.801
H -0.732 -0.261 -2.011
H 1.002 1.724 -0.034

Changing bonds at start, saddle and product (Å; atoms numbered as listed): Si3–H7 1.48, 1.79, 2.76; S2–H7 3.28, 1.67, 1.35